Isomers by computed energy, kJ/mol (gas phase, no zero-point energy; best shapes found; ±2 kJ/mol)

C[SiH2]/C=C/N(C)C < CN(C)/C=C/C[SiH3] < C=CC([SiH3])N(C)C < CN(C)CC1C[SiH2]1
0, 58, 97, 118